Isomers by computed energy, kcal/mol (gas phase, electronic energies; best shapes found; from a machine-learned potential, ±0.6 kcal/mol)

C[C@@]1(C#N)CCO[C@]1(N)F < C[C@]1(N)OCC[C@]1(F)C#N < CC(=N)C(F)(C#N)CCO < C=C(N)C(F)(C#N)CCO < CC(=N)OCCC(F)=C=N
0, 13, 23, 27, 48

CC1=NC(F)=NN=CC1C < C=CN1CC(C)=NC(F)=N1 < C=CC1(C)C=NN=C(F)N1 < C[C@]12CN3C[C@H]1N2C(F)=N3 < C[C@H]1N2N=C[C@]1(C)N=C2F ≈ C=CC1(C)C=[NH+][N-]C(F)=N1 ≈ C=CC1(C)CN=NC(F)=N1 < C=C/C(C)=N\C(F)=N/N=C
0, 6, 8, 15, 17, 17, 17, 20

C/C=C(/C)C(=O)CSC < C/C=C/CC(=O)CSC < C=C/C(C)=C(/O)CSC ≈ C=C/C(C)=C(\O)CSC < CSCC1(O)CC=C1C
0, 1, 9, 9, 17

C/C(S)=C1\SCOC1Br < CC(=S)[C@H]1SCO[C@H]1Br < C=C(S)[C@H]1SCO[C@H]1Br < CC(=S)/C(=C/Br)SCO
0, 4, 8, 15

OC1BNCCC1 < C=CCC(O)BN < CCCNBC=O < BNCC/C=C/O < OC1[BH2-][NH+]=CCC1 < B=NCCCCO < C=NBC(O)CC
0, 10, 13, 22, 24, 25, 27

OC1NC=N[SiH2]1 < N/C=N\[SiH2]C=O < N=CN[SiH2]C=O
0, 2, 3